Computed barriers and reaction energies (gas phase, electronic energies; reactants and products apart; machine-learned potential)

reactant: CN=C=[C:3]=[CH:4]P.O/[CH:2]=C(\P)N=[CH2:1]
product: CN=C=[C:3]1[C@H:2](O)C(P)=N[CH2:1][C@@H:4]1P
bonds: formed C1-C4, C2-C3
barrier: 60 ± 4 kJ/mol
reaction energy: -228 ± 4 kJ/mol

reactant: C=N/C([PH2:1])=[CH:2]/O.CN=C=[C:3]=[CH:4]P
product: C=NC(=[PH:1])[C@@H:2](O)[C@H:4](P)[CH:3]=C=NC
bonds: broken P1-H5; formed C2-C4, H5-C3
barrier: 85 ± 4 kJ/mol
reaction energy: -154 ± 4 kJ/mol

reactant: C[N:3]=[C:4]=C=CP.O/[CH:2]=C(\P)N=[CH2:1]
product: C[N:3]1[CH2:1]N=C(P)[CH:2](O)[C:4]1=C=CP
bonds: formed C1-N3, C2-C4
barrier: 85 ± 4 kJ/mol
reaction energy: -185 ± 4 kJ/mol

reactant: CC(O)CC(=[O:1])[SH:2]
product: CC(O)CC([OH:1])=[S:2]
bonds: broken S2-H3; formed O1-H3
barrier: 133 ± 2 kJ/mol
reaction energy: +17 ± 2 kJ/mol

reactant: C[CH:1]([OH:2])[CH2:3]C(S)=[O:4]
product: C[CH:1]=[O:2].SC(=[CH2:3])[OH:4]
bonds: broken C1-C3, O2-H5; formed O4-H5
barrier: 181 ± 2 kJ/mol
reaction energy: +145 ± 2 kJ/mol

reactant: CC(C[C:2](S)=[O:3])[OH:1]
product: C[C@@H]1C[C@@:2](S)([OH:3])[O:1]1
bonds: broken O1-H4; formed O1-C2, O3-H4
barrier: 241 ± 2 kJ/mol
reaction energy: +87 ± 2 kJ/mol

reactant: CC(O)[CH2:1][C:2](=O)[SH:3]
product: CC(O)[CH:1]=[C:2]=O.[SH2:3]
bonds: broken C1-H4, C2-S3; formed S3-H4
barrier: 286 ± 2 kJ/mol
reaction energy: +138 ± 2 kJ/mol

reactant: O=C(S)C[CH:2]([CH3:1])[OH:3]
product: O=C(S)C[CH:2]=[CH2:1].[OH2:3]
bonds: broken C1-H4, C2-O3; formed O3-H4
barrier: 307 ± 2 kJ/mol
reaction energy: +77 ± 2 kJ/mol

reactant: CC(O)[CH2:1][C:2](=O)[SH:3]
product: CC(O)[CH3:1].O=[C:2]=[S:3]
bonds: broken C1-C2, S3-H4; formed C1-H4
barrier: 311 ± 2 kJ/mol
reaction energy: -19 ± 2 kJ/mol

reactant: C1[O:3][O:2][CH2:1][CH:4]1[OH:5]
product: C([OH:3])[CH:4]=[O:5].[CH2:1]=[O:2]
bonds: broken C1-C4, O2-O3, O5-H6; formed O3-H6
barrier: 118 ± 2 kJ/mol
reaction energy: -152 ± 1 kJ/mol

reactant: OC1[CH2:1][O:2][O:3][CH2:4]1
product: OC([CH:1]=[O:2])[CH:4]=[O:3].[H:5][H:6]
bonds: broken C1-H5, O2-O3, C4-H6; formed H5-H6
barrier: 235 ± 8 kJ/mol
reaction energy: -129 ± 1 kJ/mol

reactant: C1OO[CH2:1][CH:2]1[OH:3]
product: C1OO[CH:1]=[CH:2]1.[OH2:3]
bonds: broken C1-H4, C2-O3; formed O3-H4
barrier: 325 ± 1 kJ/mol
reaction energy: +54 ± 1 kJ/mol

reactant: C1OOC[CH:1]1[OH:2]
product: C1OOC[C:1]1=[O:2].[H:3][H:4]
bonds: broken C1-H3, O2-H4; formed H3-H4
barrier: 389 ± 2 kJ/mol
reaction energy: +100 ± 1 kJ/mol

reactant: FC(N=[S:2])=[CH2:1].S[C:3]1=[C:4](Br)OC1
product: FC1=N[S:2][C@@:3]2(S)CO[C@@:4]2(Br)[CH2:1]1
bonds: formed C1-C4, S2-C3
barrier: 16 ± 9 kJ/mol
reaction energy: -298 ± 9 kJ/mol

reactant: FC(N=[S:2])=[CH2:1].S[C:3]1=[C:4](Br)OC1
product: FC1=N[S:2][C@:4]2(Br)OC[C@:3]2(S)[CH2:1]1
bonds: formed C1-C3, S2-C4
barrier: 26 ± 9 kJ/mol
reaction energy: -295 ± 9 kJ/mol

reactant: FC(N=[S:2])=[CH2:1].SC1=C(Br)O[CH2:3]1
product: F/C(=N/[S:2][CH:3]1OC(Br)=C1S)[CH3:1]
bonds: broken C3-H4; formed C1-H4, S2-C3
barrier: 145 ± 9 kJ/mol
reaction energy: -203 ± 9 kJ/mol